Calculated reactions, lowest barriers found (gas phase, no zero-point energy; products apart; closed-shell steps only; ±0.7 kcal/mol)

**CP(C)C(C#N)CC(F)F**
- C=PC.N=C=CCC(F)F: activation energy 60.7 kcal/mol; reaction energy +57.7 kcal/mol
- CP(C)C(C#N)/C=C/F.F: activation energy 70.3 kcal/mol; reaction energy +23.6 kcal/mol  (loss of hydrogen fluoride)
- CP(C)N=C=CCC(F)F: activation energy 75.5 kcal/mol; reaction energy +19.8 kcal/mol  ([1,3] shift of a group)
- C=C(F)F.CP(C)C=C=N: activation energy 86.4 kcal/mol; reaction energy +53.4 kcal/mol